Calculated reactions, lowest barriers found (gas phase, electronic energies; relative to separate molecules; products apart, ions in contact; closed-shell steps only)

reactant: Br.OCB(O)O
product: OC[B-](O)([OH2+])Br
barrier: 25.6 ± 0.4 kcal/mol
reaction energy: +6.1 ± 0.5 kcal/mol

reactant: Br.OCB(O)O
product: O.OB(O)CBr
barrier: 51.7 ± 0.5 kcal/mol
reaction energy: -10.8 ± 0.5 kcal/mol

reactant: Br.OCCCO
product: O.OCCCBr
barrier: 39.5 ± 0.4 kcal/mol
reaction energy: -8.6 ± 0.5 kcal/mol

reactant: Br.CC(=O)CO
product: CC(O)(Br)CO
barrier: 12.6 ± 0.4 kcal/mol
reaction energy: -12.2 ± 0.5 kcal/mol

reactant: Br.CC(=O)CO
product: CC(=O)Br.CO
barrier: 55.5 ± 0.4 kcal/mol
reaction energy: +2.6 ± 0.5 kcal/mol

reactant: Br.COCCO
product: CO.OCCBr
barrier: 48.1 ± 0.4 kcal/mol
reaction energy: -4.1 ± 0.4 kcal/mol

reactant: Br.COCCO
product: CBr.OCCO
barrier: 48.9 ± 0.4 kcal/mol
reaction energy: -5.7 ± 0.5 kcal/mol

reactant: Br.OCC1CC1
product: OCCCCBr
barrier: 43.1 ± 0.4 kcal/mol
reaction energy: -26.9 ± 0.5 kcal/mol

reactant: Cl.NCCO
product: NCCCl.O
barrier: 54.0 ± 0.4 kcal/mol
reaction energy: -5.5 ± 0.3 kcal/mol

reactant: Cl.NCCO
product: CC=[NH2+].O.[Cl-]
barrier: 54.3 ± 0.4 kcal/mol
reaction energy: -10.8 ± 0.3 kcal/mol

reactant: COCCO.Cl
product: COCCCl.O
barrier: 56.4 ± 0.4 kcal/mol
reaction energy: -5.0 ± 0.4 kcal/mol

reactant: COCCO.Cl
product: CCl.OCCO
barrier: 57.9 ± 0.4 kcal/mol
reaction energy: -3.2 ± 0.4 kcal/mol

reactant: Cl.OCc1ccco1
product: OCC1(Cl)CC=CO1
barrier: 24.8 ± 0.6 kcal/mol
reaction energy: -5.3 ± 0.6 kcal/mol

reactant: Cl.OCc1ccco1
product: OC[C@@H]1OC=C[C@H]1Cl
barrier: 36.3 ± 0.6 kcal/mol
reaction energy: -1.9 ± 0.6 kcal/mol

reactant: Cl.OCc1ccco1
product: OCC1=CCC(Cl)O1
barrier: 36.6 ± 0.6 kcal/mol
reaction energy: -3.1 ± 0.6 kcal/mol

reactant: Cl.OCc1ccncc1
product: OCC1=CC(Cl)NC=C1
barrier: 10.2 ± 0.7 kcal/mol
reaction energy: +5.4 ± 0.6 kcal/mol

reactant: Cl.OCc1ccncc1
product: OCC1(Cl)C=CN=CC1
barrier: 48.0 ± 0.7 kcal/mol
reaction energy: +13.1 ± 0.6 kcal/mol

reactant: Cl.OCc1ccncc1
product: OCC1=CC=NC(Cl)C1
barrier: 49.1 ± 0.7 kcal/mol
reaction energy: +11.8 ± 0.6 kcal/mol

reactant: Cl.OCc1ccncc1
product: OCC1=CC=NCC1Cl
barrier: 50.1 ± 0.7 kcal/mol
reaction energy: +13.1 ± 0.6 kcal/mol

reactant: Cl.OCS
product: C=S.Cl.O
barrier: 22.7 ± 0.3 kcal/mol
reaction energy: +15.5 ± 0.3 kcal/mol

reactant: Cl.OCS
product: OCCl.S
barrier: 46.2 ± 0.3 kcal/mol
reaction energy: +1.7 ± 0.3 kcal/mol

reactant: CC(C)CO.Cl
product: CC(C)CCl.O
barrier: 50.3 ± 0.5 kcal/mol
reaction energy: -7.6 ± 0.4 kcal/mol

reactant: CC(C)CO.Cl
product: C=C(C)C.Cl.O
barrier: 51.7 ± 0.5 kcal/mol
reaction energy: +9.3 ± 0.4 kcal/mol

reactant: CC(C)CO.Cl
product: CCC(C)Cl.O
barrier: 53.6 ± 0.4 kcal/mol
reaction energy: -9.1 ± 0.4 kcal/mol

reactant: CC(C)CO.Cl
product: CC(CO)CCl.[H][H]
barrier: 94.4 ± 0.4 kcal/mol
reaction energy: +17.4 ± 0.4 kcal/mol

reactant: Cl.OCCO
product: Cl.O=CCO.[H][H]
barrier: 53.7 ± 0.4 kcal/mol
reaction energy: +24.5 ± 0.3 kcal/mol